Computed reactions, easiest found (gas phase, electronic energies; reactants and products apart; closed-shell steps only)

Start: C=C(N)C(=C)/C(C)=C\S

| product | reaction energy (kcal/mol) | barrier (kcal/mol) | kind |
|---|---|---|---|
| C=C(N)/C(C)=C(\C)C=S | -1.7 ± 0.6 | 25.7 ± 0.6 | [1,5] hydrogen shift |
| C=C(N)[C@@H]1C[C@@]1(C)C=S | 5.4 ± 0.6 | 51.2 ± 2.1 |  |
| C=C([NH-])C(=C)C(C)C=[SH+] | 56.1 ± 2.1 | 69.2 ± 2.1 | [1,4] hydrogen shift |

Start: C/C=C(/C)N(S)[SiH](C)CC

| product | reaction energy (kcal/mol) | barrier (kcal/mol) | kind |
|---|---|---|---|
| C=C/C(C)=N/[SiH](C)CC.S | 8.4 ± 0.7 | 50.0 ± 2.1 | loss of hydrogen sulfide |

Start: N=C1OC(=O)C1=O.O=CC(O)(O)O

| product | reaction energy (kcal/mol) | barrier (kcal/mol) | kind |
|---|---|---|---|
| N=C(O)C(=O)C(=O)OC(O)(O)C=O | -26.9 ± 0.9 | 28.1 ± 0.9 |  |

Start: C=C[C@@]1(Cl)C[C@H]1C

| product | reaction energy (kcal/mol) | barrier (kcal/mol) | kind |
|---|---|---|---|
| C=CC/C(Cl)=C/C | -8.2 ± 0.5 | 52.4 ± 0.5 |  |

Start: CCS/C(CO)=C(\C)O

| product | reaction energy (kcal/mol) | barrier (kcal/mol) | kind |
|---|---|---|---|
| C=C(SCC)C(C)=O.O | 5.6 ± 0.6 | 28.6 ± 0.6 | loss of water |
| CCSC(CO)C(C)=O | -6.9 ± 0.6 | 47.1 ± 0.6 |  |
| C=C.CC(O)C(=S)CO | 29.8 ± 0.6 | 51.5 ± 0.6 | loss of ethylene |
| C=C(O)C(=S)CO.CC | 17.6 ± 0.6 | 73.2 ± 2.1 | loss of ethane |

Start: C[SiH2][C@@H]1CO[C@H](/C(C)=C/O)S1

| product | reaction energy (kcal/mol) | barrier (kcal/mol) | kind |
|---|---|---|---|
| C=CSC(O[SiH2]C)/C(C)=C/O | -12.7 ± 0.8 | 57.7 ± 0.8 |  |
| C[Si@H]1[C@@H]2CO[C@@H](S2)[C@]1(C)CO | -15.7 ± 0.8 | 62.4 ± 0.8 |  |
| C=C([SiH2]C)SC(O)/C(C)=C/O | 9.9 ± 0.8 | 70.5 ± 0.8 |  |
| C/C(=C\O)[C@H]1OCC[Si@H](C)S1 | -23.2 ± 0.8 | 74.2 ± 0.8 |  |
| C[C@@H]1[C@@H](O)C[SiH2][C@@H]2CO[C@H]1S2 | -11.0 ± 0.8 | 95.3 ± 0.8 |  |

Start: C#CC(C)(CN)C(N)=O

| product | reaction energy (kcal/mol) | barrier (kcal/mol) | kind |
|---|---|---|---|
| C=C=C(C)C(N)=O.C=N | 20.5 ± 0.6 | 45.7 ± 0.6 |  |
| C#CC(C)(CN)C(=N)O | 15.1 ± 0.6 | 48.2 ± 0.6 | [1,3] hydrogen shift |
| C#C/C(C)=C(\N)O.C=N | 42.3 ± 0.6 | 48.3 ± 0.6 |  |
| C=C=C(C)CN.N=C=O | 17.0 ± 0.7 | 59.0 ± 0.7 | loss of isocyanic acid |
| C#C[C@@]1(C)CN[C@]1(N)O | 26.2 ± 0.6 | 60.8 ± 0.7 |  |
| C#CC(C)CN.N=C=O | 18.1 ± 0.6 | 89.5 ± 0.6 | loss of isocyanic acid |

Start: CC(C)ON.N=C1CCN1S

| product | reaction energy (kcal/mol) | barrier (kcal/mol) | kind |
|---|---|---|---|
| CC(C)ONC(=N)CCNS | -22.5 ± 0.8 | 61.6 ± 0.8 |  |

Start: C#CCSC.CSC1=C(F)P1

| product | reaction energy (kcal/mol) | barrier (kcal/mol) | kind |
|---|---|---|---|
| C=C(CSC)C1(F)P=C1SC | -60.5 ± 0.8 | 18.2 ± 0.8 | addition |
| CSC/C=C/C1(F)P=C1SC | -59.8 ± 0.8 | 18.4 ± 0.8 | addition |
| CSC/C=C/C1(SC)P=C1F | -47.2 ± 0.8 | 18.7 ± 0.8 | addition |
| C=C(CSC)C1(SC)P=C1F | -46.6 ± 0.8 | 20.7 ± 0.8 | addition |

Start: C=C1NPCC1(C)C=O

| product | reaction energy (kcal/mol) | barrier (kcal/mol) | kind |
|---|---|---|---|
| C[C@@]12CPN=C1C[C@@H]2O | 20.5 ± 0.6 | 53.8 ± 0.6 |  |
| C=C=NPC/C(C)=C\O | 29.2 ± 0.6 | 54.1 ± 0.7 |  |
| C=C1NP2CC1(C)CO2 | -24.9 ± 0.6 | 57.7 ± 2.1 |  |
| CC1=NPCC1(C)C=O | -2.6 ± 0.6 | 67.5 ± 0.6 | [1,3] hydrogen shift |
| C=C1NP2C[C@@]1(C)[C@H]2O | 9.6 ± 0.6 | 75.4 ± 0.7 |  |
| C=C1N2PC[C@@]1(C)[C@@H]2O | 31.9 ± 0.7 | 78.7 ± 0.7 |  |
| CC12COCC1=NPC2 | 5.6 ± 0.7 | 87.2 ± 2.1 |  |

Start: C[C@@H]1[C@H](C)[Si@H]1C

| product | reaction energy (kcal/mol) | barrier (kcal/mol) | kind |
|---|---|---|---|
| C=CC(C)[SiH2]C | -10.2 ± 0.4 | 44.0 ± 0.4 |  |
| CC/C(C)=[SiH]/C | 8.4 ± 0.4 | 64.3 ± 0.4 |  |

Start: C=C1CC1(C)N.OC=S

| product | reaction energy (kcal/mol) | barrier (kcal/mol) | kind |
|---|---|---|---|
| C[C@@]1(N)C[C@@H]1CSC=O | -40.1 ± 0.6 | 24.5 ± 0.6 | addition |
| C[C@@]1(N)C[C@]1(C)SC=O | -39.4 ± 0.6 | 25.5 ± 0.6 | addition |